Easiest reactions found, calculated (gas phase, electronic energies; reactants and products apart)

Reactant: CN(CC=O)C(O)=S
Product: CN(CC=O)C(=O)S
Barrier: 27.2 ± 0.6 kcal/mol
Reaction energy: -0.8 ± 0.6 kcal/mol

Reactant: CN(CC=O)C(O)=S
Product: CN1C=COC1(O)S
Barrier: 44.2 ± 0.6 kcal/mol
Reaction energy: 20.8 ± 0.6 kcal/mol

Reactant: CN(CC=O)C(O)=S
Product: CN1CC(O)OC1=S
Barrier: 45.9 ± 0.6 kcal/mol
Reaction energy: -5.0 ± 0.6 kcal/mol

Reactant: CN(CC=O)C(O)=S
Product: CN(/C=C/O)C(O)=S
Barrier: 69.1 ± 0.6 kcal/mol
Reaction energy: 7.7 ± 0.6 kcal/mol

Reactant: CN(CC=O)C(O)=S
Product: C=COS/C(O)=N\C
Barrier: 70.4 ± 0.6 kcal/mol
Reaction energy: 38.0 ± 0.6 kcal/mol

Reactant: CN(CC=O)C(O)=S
Product: CS/C(O)=N/CC=O
Barrier: 73.2 ± 0.6 kcal/mol
Reaction energy: 9.6 ± 0.6 kcal/mol

---

Reactant: CC[C@@]1(F)C[C@H](F)B(S)N=N1
Product: CCC(CC(F)B(F)S)=[N+]=[N-]
Barrier: 15.7 ± 0.8 kcal/mol
Reaction energy: -20.5 ± 0.8 kcal/mol

Reactant: CC[C@@]1(F)C[C@H](F)B(S)N=N1
Product: C=C.FC1=NNB(S)C(F)C1
Barrier: 55.0 ± 0.8 kcal/mol
Reaction energy: -1.5 ± 0.8 kcal/mol

Reactant: CC[C@@]1(F)C[C@H](F)B(S)N=N1
Product: CCC1(F)C=CB(S)N=N1.F
Barrier: 60.1 ± 0.8 kcal/mol
Reaction energy: 7.1 ± 0.8 kcal/mol

Reactant: CC[C@@]1(F)C[C@H](F)B(S)N=N1
Product: CCC(F)(CCF)/N=N\B=S
Barrier: 64.7 ± 0.8 kcal/mol
Reaction energy: 8.8 ± 0.8 kcal/mol

Reactant: CC[C@@]1(F)C[C@H](F)B(S)N=N1
Product: CCC1=CC(F)B(S)N=N1.F
Barrier: 67.7 ± 0.8 kcal/mol
Reaction energy: 17.0 ± 0.8 kcal/mol

---

Reactant: C/C=C(/N=C=O)NBr
Product: Br.C=CC(=N)N=C=O
Barrier: 26.2 ± 0.6 kcal/mol
Reaction energy: -9.4 ± 0.6 kcal/mol

---

Reactant: CCC(=C=S)SC(N)OC
Product: CCC(S)=C=S.COC=N
Barrier: 27.1 ± 0.7 kcal/mol
Reaction energy: 14.1 ± 0.7 kcal/mol

Reactant: CCC(=C=S)SC(N)OC
Product: CCC(=S)C=S.COC=N
Barrier: 35.5 ± 0.7 kcal/mol
Reaction energy: 6.0 ± 0.7 kcal/mol

Reactant: CCC(=C=S)SC(N)OC
Product: C=[O+]C(N)S/C(=C/[S-])CC
Barrier: 50.7 ± 2.1 kcal/mol
Reaction energy: 43.1 ± 2.1 kcal/mol

---

Reactant: OCC1CO1.[SH+]=CC=[B-]1CC1
Product: CC/[B-](=C/C=[SH+])C1(CO)CO1
Barrier: 18.4 ± 0.8 kcal/mol
Reaction energy: -43.6 ± 0.8 kcal/mol

Reactant: OCC1CO1.[SH+]=CC=[B-]1CC1
Product: CC/[B-](=C/C=[SH+])[C@@H]1O[C@H]1CO
Barrier: 20.3 ± 0.8 kcal/mol
Reaction energy: -44.0 ± 0.8 kcal/mol

Reactant: OCC1CO1.[SH+]=CC=[B-]1CC1
Product: OCC1C[OH+][B-]2(C=CS1)CC2
Barrier: 43.5 ± 0.8 kcal/mol
Reaction energy: -46.8 ± 0.8 kcal/mol

---

Reactant: CC(C=C=O)OCS
Product: CC1CC(=O)SCO1
Barrier: 38.3 ± 0.6 kcal/mol
Reaction energy: -25.9 ± 0.6 kcal/mol

Reactant: CC(C=C=O)OCS
Product: C=S.CC(O)C=C=O
Barrier: 41.4 ± 0.6 kcal/mol
Reaction energy: 19.9 ± 0.6 kcal/mol

Reactant: CC(C=C=O)OCS
Product: CC1CSCO1.[C-]#[O+]
Barrier: 47.1 ± 0.6 kcal/mol
Reaction energy: -15.8 ± 0.6 kcal/mol

Reactant: CC(C=C=O)OCS
Product: C/C=C/C=O.O=CS
Barrier: 48.3 ± 0.6 kcal/mol
Reaction energy: -1.1 ± 0.6 kcal/mol

Reactant: CC(C=C=O)OCS
Product: CC=C=C=O.OCS
Barrier: 64.6 ± 0.6 kcal/mol
Reaction energy: 31.1 ± 0.6 kcal/mol

Reactant: CC(C=C=O)OCS
Product: C[C@@H]1CC(=O)[C@H](S)O1
Barrier: 67.8 ± 0.6 kcal/mol
Reaction energy: -19.7 ± 0.6 kcal/mol

---

Reactant: C=C(N)C(=S)NC
Product: C/N=C(\[S-])C(C)=[NH2+]
Barrier: 36.3 ± 0.5 kcal/mol
Reaction energy: 12.9 ± 0.5 kcal/mol

Reactant: C=C(N)C(=S)NC
Product: CNC1=C(N)CS1
Barrier: 44.1 ± 0.5 kcal/mol
Reaction energy: 22.9 ± 0.5 kcal/mol

Reactant: C=C(N)C(=S)NC
Product: CNC(=S)C(C)=N
Barrier: 69.0 ± 0.5 kcal/mol
Reaction energy: -5.0 ± 0.5 kcal/mol

---

Reactant: OCC(O)Br
Product: Br.O=CCO
Barrier: 37.4 ± 0.4 kcal/mol
Reaction energy: 14.6 ± 0.4 kcal/mol

Reactant: OCC(O)Br
Product: Br.O/C=C\O
Barrier: 47.5 ± 0.4 kcal/mol
Reaction energy: 21.6 ± 0.4 kcal/mol

Reactant: OCC(O)Br
Product: Br.O/C=C/O
Barrier: 52.1 ± 0.4 kcal/mol
Reaction energy: 26.4 ± 0.4 kcal/mol

Reactant: OCC(O)Br
Product: C=C(O)Br.O
Barrier: 80.6 ± 0.4 kcal/mol
Reaction energy: 16.1 ± 0.4 kcal/mol

Reactant: OCC(O)Br
Product: BrC1CO1.O
Barrier: 83.9 ± 0.4 kcal/mol
Reaction energy: 31.7 ± 0.4 kcal/mol

Reactant: OCC(O)Br
Product: O.O/C=C\Br
Barrier: 85.8 ± 0.4 kcal/mol
Reaction energy: 14.1 ± 0.3 kcal/mol

Reactant: OCC(O)Br
Product: O=C(Br)CO.[H][H]
Barrier: 95.7 ± 0.4 kcal/mol
Reaction energy: 22.0 ± 0.3 kcal/mol

Reactant: OCC(O)Br
Product: CO.O=CBr
Barrier: 101.0 ± 0.4 kcal/mol
Reaction energy: 18.1 ± 0.3 kcal/mol

---

Reactant: C/C(O)=C(\S)C(=S)CC(N)Cl
Product: CC(=O)/C(S)=C(\S)CC(N)Cl
Barrier: 4.4 ± 0.8 kcal/mol
Reaction energy: 1.2 ± 0.8 kcal/mol

Reactant: C/C(O)=C(\S)C(=S)CC(N)Cl
Product: C=C(S)/C(S)=C(/C)O.N=CCl
Barrier: 45.5 ± 0.8 kcal/mol
Reaction energy: 34.5 ± 0.8 kcal/mol

Reactant: C/C(O)=C(\S)C(=S)CC(N)Cl
Product: CC(=O)C(S)=C=S.CC(N)Cl
Barrier: 69.7 ± 0.8 kcal/mol
Reaction energy: 22.9 ± 0.8 kcal/mol

---

Reactant: NC/N=C/CCO
Product: C=CNCN.C=O
Barrier: 33.5 ± 0.5 kcal/mol
Reaction energy: 23.8 ± 0.5 kcal/mol

Reactant: NC/N=C/CCO
Product: C=C/C=N/CN.O
Barrier: 66.5 ± 0.5 kcal/mol
Reaction energy: 9.7 ± 0.5 kcal/mol

Reactant: NC/N=C/CCO
Product: NCN/C=C/CO
Barrier: 70.8 ± 0.5 kcal/mol
Reaction energy: 3.9 ± 0.5 kcal/mol

Reactant: NC/N=C/CCO
Product: C/C=N/CN.C=O
Barrier: 97.8 ± 0.5 kcal/mol
Reaction energy: 20.4 ± 0.5 kcal/mol

---

Reactant: NC1=C=C(Cl)NCO1
Product: C=N.NC(=O)C#CCl
Barrier: 23.7 ± 0.6 kcal/mol
Reaction energy: 7.1 ± 0.6 kcal/mol

Reactant: NC1=C=C(Cl)NCO1
Product: N=C1C=C(Cl)NCO1
Barrier: 28.6 ± 0.6 kcal/mol
Reaction energy: -38.9 ± 0.6 kcal/mol

Reactant: NC1=C=C(Cl)NCO1
Product: C=O.N=C(Cl)C#CN
Barrier: 33.1 ± 0.6 kcal/mol
Reaction energy: 18.3 ± 0.6 kcal/mol

Reactant: NC1=C=C(Cl)NCO1
Product: Cl.NC1=C=C=NCO1
Barrier: 41.4 ± 0.6 kcal/mol
Reaction energy: 37.2 ± 0.6 kcal/mol

---

Reactant: CSC(=O)C(=O)C(C)(C)Cl
Product: C=C(C)C(=O)C(=O)SC.Cl
Barrier: 54.4 ± 0.7 kcal/mol
Reaction energy: 16.4 ± 0.7 kcal/mol

Reactant: CSC(=O)C(=O)C(C)(C)Cl
Product: C=S.CC(C)(Cl)C(O)=C=O
Barrier: 64.0 ± 0.7 kcal/mol
Reaction energy: 54.0 ± 0.7 kcal/mol

Reactant: CSC(=O)C(=O)C(C)(C)Cl
Product: CSC(=O)C(C)(C)C(=O)Cl
Barrier: 69.1 ± 0.8 kcal/mol
Reaction energy: -9.4 ± 0.7 kcal/mol

Reactant: CSC(=O)C(=O)C(C)(C)Cl
Product: CS[C@@]1(O)C[C@@](C)(Cl)C1=O
Barrier: 73.3 ± 2.1 kcal/mol
Reaction energy: 18.6 ± 0.7 kcal/mol

Reactant: CSC(=O)C(=O)C(C)(C)Cl
Product: C=C(C)Cl.CSC(=O)C=O
Barrier: 79.9 ± 0.7 kcal/mol
Reaction energy: 28.8 ± 0.7 kcal/mol